Isomers, calculated energies in kcal/mol (electronic energies, gas phase; best shapes found; ±0.5 kcal/mol)

C=CC#C/C=N/C  0.0
C=CC=C=CN=C  1.9
CC=C=C=C=NC  11.6
C=C1C=C1/C=N/C  22.2
CN1C=C=C=CC1  42.0
CNC=C=C1C=C1  45.1

---

C/C=C(\CC)N(C)C=S  0.0
C/C=C1\[C@H](C)[C@H](S)N1C  15.4
C/C=C1\C(C)C([S-])[NH+]1C  34.3

---

C=C1CNC[C@](C)(OC)[C@H]1Cl  0.0
CO[C@@]1(C)CN2C[C@]2(C)[C@@H]1Cl  10.0
C=C(C)[C@H](Cl)[C@](C)(C=N)OC  10.5
C=NCC(=C)[C@H](Cl)[C@@H](C)OC  18.6
CO[C@@]12CC[C@H](CNC1)[C@@H]2Cl  71.9

---

COC(=O)C(=S)S  0.0
COC1(S)SC1=O  25.9
COC1(S)OC1=S  40.9